Calculated reactions, lowest barriers found (gas phase, no zero-point energy; reactants and products apart; closed-shell steps only; machine-learned potential)

C=CCC(O)=S.NS[SiH2]O
  C=CCC(O)(S)O[SiH2]SN   barrier 34.1 ± 0.7 kcal/mol, ΔE = -2.6 ± 0.7 kcal/mol
  CC(CC(O)=S)O[SiH2]SN   barrier 50.8 ± 0.7 kcal/mol, ΔE = -16.9 ± 0.7 kcal/mol
  CC(CC(O)=S)NS[SiH2]O   barrier 54.2 ± 0.7 kcal/mol, ΔE = -22.4 ± 0.7 kcal/mol

* * *

CCC[C@]12C[C@H]1CO2
  C=CCC(=O)CCC   barrier 35.0 ± 2.0 kcal/mol, ΔE = -34.2 ± 0.3 kcal/mol
  CC/C=C1\CCCO1   barrier 62.0 ± 2.0 kcal/mol, ΔE = -32.9 ± 0.3 kcal/mol
  C=O.CCCC1=CC1   barrier 65.3 ± 0.3 kcal/mol, ΔE = 31.2 ± 0.3 kcal/mol
  CCCC(=O)C1CC1   barrier 65.8 ± 0.3 kcal/mol, ΔE = -32.3 ± 0.3 kcal/mol

* * *

CN(Cc1cccs1)N=O
  C/[N+](=C/c1cccs1)[N-]O   barrier 39.0 ± 0.7 kcal/mol, ΔE = 24.4 ± 0.7 kcal/mol
  C/N=C\c1cccs1.N=O   barrier 60.6 ± 0.7 kcal/mol, ΔE = 31.0 ± 2.1 kcal/mol
  C=NCc1cccs1.N=O   barrier 60.9 ± 0.7 kcal/mol, ΔE = 34.7 ± 2.1 kcal/mol
  C=C1CC=CS1.C=NN=O   barrier 73.4 ± 0.7 kcal/mol, ΔE = 50.9 ± 0.7 kcal/mol
  CNCc1sccc1N=O   barrier 80.7 ± 0.8 kcal/mol, ΔE = 7.9 ± 0.7 kcal/mol
  O=NN1CC2(C=CCS2)C1   barrier 84.5 ± 0.7 kcal/mol, ΔE = 25.0 ± 0.7 kcal/mol
  CN(CC=C=CC=S)N=O   barrier 102.0 ± 0.7 kcal/mol, ΔE = 46.8 ± 0.7 kcal/mol

* * *

C[C@@H](S)CCC[C@H](C)S
  C/C=C\CCC(C)S.S   barrier 67.5 ± 0.7 kcal/mol, ΔE = 21.2 ± 0.6 kcal/mol
  C/C=C/CCC(C)S.S   barrier 67.6 ± 0.7 kcal/mol, ΔE = 20.1 ± 0.6 kcal/mol
  C=CCCCC(C)S.S   barrier 70.6 ± 0.7 kcal/mol, ΔE = 22.4 ± 0.6 kcal/mol
  CC=S.CCCC(C)S   barrier 79.0 ± 0.6 kcal/mol, ΔE = 22.1 ± 0.6 kcal/mol
  C.CC(S)CCCC=S   barrier 88.9 ± 2.1 kcal/mol, ΔE = 19.7 ± 0.6 kcal/mol

* * *

CCC(SC)C(N)=S
  CCC(SC)C(=N)S   barrier 43.0 ± 0.6 kcal/mol, ΔE = 13.7 ± 0.6 kcal/mol
  CS[C@H]1CC[C@@]1(N)S   barrier 82.8 ± 2.1 kcal/mol, ΔE = 24.0 ± 0.6 kcal/mol
  CCC(S)C(=S)NC   barrier 93.3 ± 0.6 kcal/mol, ΔE = 4.5 ± 0.6 kcal/mol
  CCCSC.N=C=S   barrier 93.9 ± 0.6 kcal/mol, ΔE = 20.0 ± 0.6 kcal/mol
  CSCC(C)C(N)=S   barrier 98.4 ± 0.6 kcal/mol, ΔE = 1.9 ± 0.6 kcal/mol

* * *

CPCC1(OC[SiH3])CN1C
  CNC/C(=C\PC)OC[SiH3]   barrier 63.9 ± 0.7 kcal/mol, ΔE = -11.6 ± 0.7 kcal/mol
  C[SiH2]OC1(CPC)CN1C   barrier 64.5 ± 0.7 kcal/mol, ΔE = -48.9 ± 0.7 kcal/mol
  C=NC(C)(CPC)OC[SiH3]   barrier 66.0 ± 0.7 kcal/mol, ΔE = -16.4 ± 0.7 kcal/mol
  C.CPCC12CN1[SiH2]CO2   barrier 84.6 ± 0.7 kcal/mol, ΔE = -21.2 ± 0.7 kcal/mol

* * *

C=NSCCN1C2CN21
  C=N/C=N/CCSN=C   barrier 21.2 ± 0.6 kcal/mol, ΔE = -50.3 ± 0.6 kcal/mol
  C=NSCCN1[C-]2C[NH+]21   barrier 49.6 ± 0.6 kcal/mol, ΔE = 41.0 ± 0.6 kcal/mol
  C=CN1C2CN21.CN=S   barrier 56.6 ± 0.6 kcal/mol, ΔE = 40.7 ± 2.1 kcal/mol
  C=NSCC[NH+]1C2[CH-]N21   barrier 64.4 ± 0.7 kcal/mol, ΔE = 57.2 ± 0.6 kcal/mol
  C=C/N=N\CCSN=C   barrier 66.6 ± 2.1 kcal/mol, ΔE = -24.4 ± 0.6 kcal/mol
  C=NSC/C=N/C1CN1   barrier 68.0 ± 0.6 kcal/mol, ΔE = -40.1 ± 0.6 kcal/mol

* * *

C[C@](F)(Cl)[C@H](N)CS
  C=C(F)C(N)CS.Cl   barrier 54.6 ± 0.6 kcal/mol, ΔE = 21.5 ± 0.6 kcal/mol
  C/C(F)=C(\N)CS.Cl   barrier 56.3 ± 0.6 kcal/mol, ΔE = 17.3 ± 0.6 kcal/mol
  C=C(Cl)C(N)CS.F   barrier 66.6 ± 0.6 kcal/mol, ΔE = 19.2 ± 0.6 kcal/mol
  C/C(Cl)=C(/N)CS.F   barrier 68.6 ± 0.6 kcal/mol, ΔE = 10.8 ± 0.6 kcal/mol
  C[C@](F)(Cl)[C@H]([NH3+])[CH-]S   barrier 71.5 ± 0.6 kcal/mol, ΔE = 62.8 ± 0.6 kcal/mol
  C[C@](F)(Cl)C[C@H](N)S   barrier 83.2 ± 0.6 kcal/mol, ΔE = 0.2 ± 0.6 kcal/mol

* * *

C=C(Cl)C(O)F.CP1CCC=N1
  CP1CCC(F)N1C/C(Cl)=C\O   barrier 36.8 ± 0.8 kcal/mol, ΔE = -16.9 ± 0.8 kcal/mol
  CP1CC=CN1[C@](C)(Cl)[C@H](O)F   barrier 37.1 ± 0.8 kcal/mol, ΔE = -23.9 ± 0.8 kcal/mol
  CP1CCC([C@](C)(Cl)[C@@H](O)F)=N1   barrier 67.5 ± 0.8 kcal/mol, ΔE = -34.3 ± 0.8 kcal/mol
  C=C(Cl)C(F)O/C=N\P(C)CC   barrier 73.3 ± 0.8 kcal/mol, ΔE = -0.9 ± 0.8 kcal/mol

* * *

Cc1ccc(CN(C)N=O)cc1
  C/N=C/c1ccc(C)cc1.N=O   barrier 56.8 ± 0.8 kcal/mol, ΔE = 28.1 ± 2.2 kcal/mol
  C/N=C\c1ccc(C)cc1.N=O   barrier 62.9 ± 0.8 kcal/mol, ΔE = 34.0 ± 2.2 kcal/mol
  C=C1C=CC(C)=CC1O/N=N/C   barrier 64.0 ± 0.8 kcal/mol, ΔE = 36.0 ± 0.8 kcal/mol
  C=C1C=CC(C)=CC1.C=NN=O   barrier 79.5 ± 0.8 kcal/mol, ΔE = 62.6 ± 0.8 kcal/mol

* * *

C=NCC(C)(C)C(C)N
  CNCC(C)(C)C(C)=N   barrier 46.7 ± 0.6 kcal/mol, ΔE = -3.6 ± 0.6 kcal/mol
  CC1NCNCC1(C)C   barrier 48.7 ± 0.6 kcal/mol, ΔE = -13.7 ± 0.6 kcal/mol
  C=C(C)C(C)N.C=NC   barrier 58.0 ± 0.7 kcal/mol, ΔE = 24.0 ± 0.6 kcal/mol
  C.C=NCC(C)(C)C=N   barrier 85.8 ± 2.1 kcal/mol, ΔE = 14.7 ± 0.6 kcal/mol
  C=NCC(C)C.CC=N   barrier 99.5 ± 0.6 kcal/mol, ΔE = 18.0 ± 0.6 kcal/mol

* * *

C=CCSCO.NOCN1CO1
  CC(CSCO)NOCN1CO1   barrier 50.8 ± 0.8 kcal/mol, ΔE = -21.8 ± 0.8 kcal/mol